Computed reactions and their energies (gas phase, electronic energies; reactants and products apart; closed-shell steps only)

reaction, reaction energy (kcal/mol)
C=C1CON1S.C=C1NCN1C>>CN1CNC1(C)CC1=CON1S  -22.0 ± 0.8
NC#CN1CCCO1>>N=C=C=NCCCO  -23.5 ± 0.6
NC#CN1CCCO1>>NC=C=NCCC=O  -46.8 ± 0.6
NC#CN1CCCO1>>[NH2+]=C=C=NCCC[O-]  29.9 ± 2.1
NC#CN1CCCO1>>NC1=C=NCCCO1  -31.7 ± 0.6
C=C(C)/C(C)=C(/C)CN>>CC(C)=C(C)/C(C)=C\N  -8.6 ± 0.6
C=C(C)/C(C)=C(/C)CN>>CC1=C(C)C(C)(CN)C1  0.8 ± 0.6
C=C(C)/C(C)=C(/C)CN>>C/C(C=N)=C(\C)C(C)C  -8.3 ± 0.6
C=C(C)/C(C)=C(/C)CN>>C=C(C)/C(C)=C/C.C=N  18.6 ± 0.6
C=C/C(=C\[SiH](O)NC)SSC>>CN[Si@H](O)[C@@H]1CC=C1SSC  6.4 ± 0.8
C=C/C(=C\[SiH](O)NC)SSC>>C=CC(=S)C[SiH](O)NC.C=S  24.3 ± 0.8
C=C/C(=C\[SiH](O)NC)SSC>>CN[Si@H]1C=C(SSC)[C@@H](C)O1  -13.1 ± 0.8
C=C/C(=C\[SiH](O)NC)SSC>>CN[Si]1(O)CC=C(SSC)C1  -26.6 ± 0.8
C=C/C(=C\[SiH](O)NC)SSC>>C=C/C(S)=C\[SiH](O)NC.C=S  30.7 ± 0.8
O=CC(=S)[C@H]1[C@H]2CS[C@H]21>>O=CC(=S)C1C=CSC1  -27.7 ± 0.6
O=CC(=S)[C@H]1[C@H]2CS[C@H]21>>C=CC(C=S)C(=S)C=O  -5.5 ± 0.6
O=CC(=S)[C@H]1[C@H]2CS[C@H]21>>O=C/C(S)=C\C1C=CS1  -6.7 ± 0.6
O=CC(=S)[C@H]1[C@H]2CS[C@H]21>>O[C@@H]1S/C1=C\[C@H]1C=CS1  5.6 ± 0.6
C#CC(C)C=C.C1=NC2=C(C1)C2>>C#C[C@H](C)[C@H]1C[C@]23CC2=N[C@@H]1C3  -41.7 ± 0.8
C#CC(C)C=C.C1=NC2=C(C1)C2>>C#CC(C)CCC1=NC=CC1=C  -98.1 ± 0.8
NN(/C(O)=C\F)C1C=C1>>N/N=C(\O)C(F)C1C=C1  -23.5 ± 0.6
NN(/C(O)=C\F)C1C=C1>>NN1C(=O)[C@H](F)[C@H]2C[C@H]21  -69.9 ± 0.6
NN(/C(O)=C\F)C1C=C1>>N[NH+](/C([O-])=C\F)C1C=C1  12.8 ± 0.6
O=C=NC1CCCCS1>>O=C/N=C\CCCC=S  36.6 ± 0.6
O=C=NC1CCCCS1>>C=CCCS/C=N\C=O  36.3 ± 0.6
O=C=NC1CCCCS1>>O=C=[N+]=CCCCC[S-]  68.3 ± 2.1
O=C=NC1CCCCS1>>O=C=N/C=C\CCCS  18.9 ± 0.6
O=C=NC1CCCCS1>>C=CCCC(S)N=C=O  22.1 ± 0.6
O=C=NC1CCCCS1>>O=C1N[C@H]2C[C@@H]1CCS2  -10.2 ± 0.6
CNS/C=C(/C=N)CF>>CNSC1NC=C1CF  18.4 ± 0.6
CNS/C=C(/C=N)CF>>C=N.N=CC(C=S)CF  15.4 ± 0.7
CNS/C=C(/C=N)CF>>CN.N=C/C(C=S)=C/F  11.2 ± 0.6
CNS/C=C(/C=N)CF>>CNC(C=N)(C=S)CF  -0.2 ± 0.6
CCCC1CC1=N>>C=CCCC.[C-]#[NH+]  7.6 ± 0.5
CCCC1CC1=N>>CC/C=C/C(C)=N  -25.6 ± 0.5
CCCC1CC1=N>>CCCC(C)C#N  -39.8 ± 0.5
CCCC1CC1=N>>CCCCCC#N  -39.2 ± 0.5
CCCC1CC1=N>>C=C(C=N)CCC  -21.8 ± 0.5
C/C(N)=C/Cl.O=C(O)C1=CN1>>C[C@H](N)[C@@H](Cl)[C@@]1(C(=O)O)C=N1  -56.8 ± 0.8
C=C(C(C)=S)N(C)CN>>C/N=C(/C)C(C)=S.C=N  17.0 ± 0.6
C=C(C(C)=S)N(C)CN>>C=C1SC1(C)N(C)CN  5.7 ± 0.6
C=C(C(C)=S)N(C)CN>>C=C(S)C(=C)N(C)CN  2.1 ± 0.6
C=C(C(C)=S)N(C)CN>>C[C-]1[S+]2NCN(C)C12C  41.3 ± 0.7